Loss of hydrogen bromide: 6 computed examples (gas phase, no zero-point energy; closed-shell steps only; ±0.6 kcal/mol)

(barrier; kcal/mol)
CC1(Br)CCCOC1 → Br.CC1=CCCOC1: 51.7
N#C[C@@]1(Cl)C[C@@H](Br)O1 → Br.N#CC1(Cl)C=CO1: 54.9
C[C@@H](C#CN)[C@H](O)CBr → Br.CC(C#CN)CC=O: 59.6
C[C@@H](N)[C@@H](C)C=C=C(Cl)CBr → Br.C=C(Cl)C#C[C@H](C)[C@@H](C)N: 46.0
NC(Br)=C=C1CC1 → Br.N=C=C=C1CC1: 31.4
C=C1CNC1(S)Br → Br.C=C1CNC1=S: 14.3